C=CC(=O)CBr with 9 partners: lowest calculated barriers found (gas phase, electronic energies; relative to separate molecules; from a machine-learned potential, ±2 kJ/mol)

methylborane: C[BH-]1CCC(CBr)=[O+]1, barrier -13 kJ/mol, ΔE -182 kJ/mol
phosphaethene: BrCC1=CCCPO1, barrier 42 kJ/mol, ΔE -197 kJ/mol
isoprene: CC1=CCC(C(=O)CBr)CC1, barrier 60 kJ/mol, ΔE -184 kJ/mol
vinyl alcohol: C=CC(O)(CBr)CC=O, barrier 65 kJ/mol, ΔE -91 kJ/mol
methyl vinyl ether: COC1CCC=C(CBr)O1, barrier 91 kJ/mol, ΔE -142 kJ/mol
hydrogen chloride: C=CC(O)(Cl)CBr, barrier 93 kJ/mol, ΔE -30 kJ/mol
water: OC/C=C(\O)CBr, barrier 104 kJ/mol, ΔE -23 kJ/mol
acetic acid: CC(=O)OCCC(=O)CBr, barrier 112 kJ/mol, ΔE -62 kJ/mol
hydrogen cyanide: BrCC1=CCN=CO1, barrier 114 kJ/mol, ΔE -68 kJ/mol